Isomers, calculated energies in kJ/mol (gas phase, electronic energies; best shapes found; machine-learned potential, ±2 kJ/mol)

| isomer | energy |
|---|---|
| CCC(Cl)CC=N | 0 |
| CC/C(=C/N)CCl | 5 |
| CCC(C=N)CCl | 6 |

---

| isomer | energy |
|---|---|
| CC1=C(C=O)CSN=C1 | 0 |
| C/C(C#N)=C1/CSC1O | 8 |
| CC1=C=NSC/C1=C/O | 188 |

---

| isomer | energy |
|---|---|
| C=C1OC(=O)[C@H](F)[C@]1(C)O | 0 |
| C=C1OC(O)(CF)OC1=C | 64 |
| C=C(O/C(O)=C/F)C(C)=O | 131 |

---

| isomer | energy |
|---|---|
| C=C(C)/C=C1/SC1F | 0 |
| C=C(C)C#CC(F)S | 47 |
| CC(C)=C=C1SC1F | 61 |
| CC(=C=C=CS)CF | 69 |
| CC(=C=C=CF)CS | 82 |
| C=C(C)C1[C-]2C(F)[S+]21 | 196 |

---

| isomer | energy |
|---|---|
| CC1OC(=O)C[SiH2]1 | 0 |
| C=C[SiH2]CC(=O)O | 3 |
| C[C@H]1[SiH2][C@@H]1C(=O)O | 53 |
| CC/[SiH]=C\C(=O)O | 54 |
| CC1OC(O)=C[SiH2]1 | 57 |
| C[C@H]1[SiH2][C@H]1C(=O)O | 62 |
| CC(O)[SiH2]C=C=O | 81 |

---

| isomer | energy |
|---|---|
| CCC(=CS)CC | 0 |
| CCC(C=S)CC | 6 |
| CC[C@H]1[C@H](C)[C@@H]1S | 31 |